Computed reactions, easiest found (electronic energies, gas phase; products apart; ±0.7 kcal/mol)

Start: CCN/C(C(=N)N)=C(\C)F
  CCNC1=C(N)NC1(C)F   Ea = 50.2 kcal/mol, ΔE 19.2 kcal/mol
  C=C.CC(F)C(=N)C(=N)N   Ea = 54.4 kcal/mol, ΔE 13.9 kcal/mol
  CCN/C(C#N)=C(\C)F.N   Ea = 62.5 kcal/mol, ΔE 11.9 kcal/mol
  CC/N=C(\C(=N)N)C(C)F   Ea = 68.2 kcal/mol, ΔE -0.3 kcal/mol